Calculated reactions (gas phase, electronic energies; closed-shell steps only; ±2 kJ/mol)

Reactions of C/C(=N/[SiH3])C(C)C

| product | barrier (kJ/mol) |
|---|---|
| CC1=N[SiH2]CC1C.[H][H] | 296 |
| CC(=N)C(C)C[SiH3] | 353 |